Calculated reaction path (electronic energies, gas phase; ±3 kJ/mol)

CC(O)C(=O)PN(C)C → C[C@@H](O)[C@H]1OP1N(C)C

21
reactant, positions in Å
C 1.0 -2.0 -0.5
C -0.2 -1.3 -1.2
O -0.7 -2.1 -2.2
C -1.3 -1.1 -0.2
O -2.3 -1.7 -0.3
P -0.9 -0.1 1.3
N 0.1 1.1 0.7
C 1.1 1.7 1.6
C -0.4 2.1 -0.2
H 0.7 -2.9 -0.1
H 1.5 -1.3 0.2
H 1.8 -2.2 -1.3
H 0.1 -0.4 -1.6
H -1.6 -2.4 -2.0
H -2.2 0.5 1.3
H 0.7 2.5 2.2
H 1.5 0.9 2.3
H 2.0 2.0 1.1
H -1.1 1.6 -0.9
H -1.0 2.9 0.3
H 0.4 2.5 -0.8

21
transition state, 197 kJ/mol above the reactant
C 0.5 -1.8 -1.7
C -0.8 -0.9 -1.5
O -1.9 -1.4 -2.2
C -1.2 -1.0 0.0
O -1.9 -2.0 0.4
P -0.1 -0.5 1.5
N 0.6 1.0 1.3
C 0.7 1.8 2.5
C 0.9 1.6 0.1
H 0.3 -2.8 -1.2
H 1.3 -1.3 -1.2
H 0.7 -1.9 -2.7
H -0.6 0.1 -1.8
H -2.3 -2.1 -1.6
H -1.7 0.0 0.4
H 0.0 2.7 2.4
H 0.4 1.3 3.4
H 1.7 2.2 2.6
H 1.0 0.9 -0.7
H 0.1 2.3 -0.2
H 1.8 2.2 0.2

21
product, -8 kJ/mol relative to the reactant
C 0.4 -2.6 -1.5
C -0.2 -1.3 -2.0
O -1.5 -1.5 -2.6
C -0.3 -0.2 -0.9
O -1.2 -0.6 0.2
P 0.4 -0.3 0.7
N 0.5 1.2 1.3
C 0.7 1.4 2.7
C -0.2 2.4 0.7
H -0.2 -3.0 -0.7
H 1.4 -2.4 -1.1
H 0.4 -3.3 -2.3
H 0.4 -0.9 -2.8
H -2.1 -1.7 -1.8
H -0.6 0.7 -1.3
H -0.2 1.6 3.3
H 1.2 0.5 3.1
H 1.4 2.2 2.9
H -0.0 2.4 -0.4
H -1.2 2.5 1.0
H 0.3 3.3 1.1

Changing bonds at start, saddle and product (Å; atoms numbered as listed): P6–H15 1.42, 2.04, 2.51; C4–H15 2.39, 1.16, 1.08; O5–P6 2.68, 2.58, 1.68